Isomers by computed energy, kcal/mol (gas phase, no zero-point energy; best shapes found)

CC1CCOC1 < C=C(C)C(C)O < C=C(C)CCO < CC1(C)CCO1
0.0, 3.9 ± 0.2, 5.9 ± 0.2, 11.5 ± 0.2

CNN(C)C(=O)O[SiH3] < CNN(C)[C]O[SiH2]O < CN1N(C)C1(O)O[SiH3]
0.0, 9.0 ± 0.6, 35.9 ± 0.6

CC1(N)CCNS1 < CCNSC(C)=N < C=NSC(C)(C)N < CC(=N)CCNS < C=C(N)CCNS
0.0, 4.6 ± 0.5, 8.9 ± 0.5, 9.6 ± 0.5, 14.8 ± 0.5

CC(=S)CCO < C=CC(C)(O)S < C/C(S)=C/CO < C[C@@H](S)[C@@H]1CO1
0.0, 3.0 ± 0.4, 4.6 ± 0.4, 17.1 ± 0.4